[1,4] hydrogen shift, calculated barrier and reaction energy (gas phase, no zero-point energy; closed-shell steps only)

(barrier, reaction energy; kcal/mol)
- CC(=C=O)C(C)=C=NCCN → CC(=C=O)C(C)C#[N+][CH-]CN: 65.6 ± 0.8, 22.7 ± 0.8
- C=C(O)N1CC1C → C/C(O)=[N+]1\[CH-]C1C: 65.3 ± 0.5, 43.1 ± 0.5
- CN1C=NCNC1=C=O → CN1C=NC=[NH+]/C1=C/[O-]: 56.7 ± 0.6, 2.9 ± 0.7
- C=C1OC(Cl)N1S → CC1=[N+](S)[C-](Cl)O1: 76.7 ± 0.6, 32.0 ± 0.5
- S=C(N=C(Cl)Cl)C1=NNC1 → S/C(N=C(Cl)Cl)=C1\[CH-][NH+]=N1: 56.1 ± 0.7, 34.7 ± 0.7
- C=C1SC(=O)[C@H](O)[C@H]1[SiH2]F → CC1=[S+]C([O-])=C(O)C1[SiH2]F: 70.3 ± 0.7, 20.4 ± 0.8
- C=C(SS)C(F)=C=C=CC → CC=C=C=C(F)C(C)=S=S: 30.9 ± 0.7, -2.7 ± 0.7
- C#C[B-](S)([SiH2]F)C(C)=[OH+] → C#C[B-]([SH2+])([SiH2]F)C(=C)O: 42.8 ± 0.6, 24.5 ± 0.6
- BC(=C=O)CC(N)N=C → B/C(=C\[O-])CC(N)=[N+]=C: 39.5 ± 0.6, 23.8 ± 0.7
- CC(=C=O)C(C)=C=NCCN → C=C(C#[N+]CCN)/C(C)=C/[O-]: 52.8 ± 2.1, 24.4 ± 0.8